Calculated reaction path (electronic energies, gas phase; from a machine-learned potential, ±0.7 kcal/mol)

C=CC(OC=N)OC(C)=O → CC(=O)O/C=C/CNC=O ([3,3] sigmatropic shift)

Start (Å)
C 0.419 0.911 2.664
C 0.702 1.034 1.370
C 0.155 0.092 0.356
O 1.192 -0.710 -0.209
C 1.397 -1.903 0.374
N 0.806 -2.276 1.428
O -0.347 0.858 -0.720
C -1.186 0.194 -1.558
C -1.587 1.065 -2.709
O -1.531 -0.942 -1.386
H 0.831 1.589 3.396
H -0.219 0.113 3.016
H 1.359 1.809 0.997
H -0.615 -0.559 0.759
H 2.131 -2.466 -0.197
H 1.102 -3.214 1.672
H -1.675 2.101 -2.400
H -0.810 1.002 -3.470
H -2.519 0.700 -3.126

Saddle point (Å), 38 kcal/mol above the start
C 0.448 -0.009 2.547
C 0.320 0.780 1.427
C -0.483 0.231 0.426
O 0.518 -1.277 -0.178
C 1.529 -1.591 0.536
N 1.480 -1.685 1.841
O -0.572 0.894 -0.749
C -1.532 0.444 -1.637
C -1.337 1.099 -2.964
O -2.372 -0.352 -1.342
H 1.150 0.246 3.327
H -0.360 -0.661 2.835
H 1.074 1.503 1.154
H -1.325 -0.399 0.669
H 2.477 -1.739 0.003
H 2.411 -1.833 2.217
H -1.126 2.157 -2.837
H -0.474 0.641 -3.446
H -2.220 0.949 -3.575

Product (Å), -13 kcal/mol from the start
C 0.744 -0.709 2.047
C 0.514 0.318 0.982
C -0.497 0.212 0.128
O 0.868 -3.003 0.442
C 1.880 -2.587 0.967
N 1.926 -1.520 1.801
O -0.649 1.155 -0.866
C -1.813 1.120 -1.577
C -1.785 2.156 -2.657
O -2.710 0.358 -1.348
H 0.865 -0.235 3.020
H -0.107 -1.385 2.102
H 1.208 1.144 0.895
H -1.226 -0.584 0.131
H 2.864 -3.056 0.821
H 2.824 -1.206 2.119
H -1.589 3.134 -2.223
H -0.976 1.933 -3.350
H -2.735 2.156 -3.179

Changing bonds at start, saddle and product (Å; atoms numbered as listed): C3–O4 1.43, 1.91, 3.51; C1–N6 3.44, 2.09, 1.45